Isomers by computed energy, kcal/mol (gas phase, electronic energies; best shapes found; from a machine-learned potential, ±0.6 kcal/mol)

| isomer | energy |
|---|---|
| C/C=C(C)\N=C/B=O | 0.0 |
| CC(C)=COB1C=N1 | 23.2 |
| [C-]#[N+]C(C)(C)C1BO1 | 40.1 |
| CC1(C)N=CB2OC21 | 45.9 |
| CC1(C)[N+]2=C[B-]21C=O | 59.4 |

| isomer | energy |
|---|---|
| CC1=C(S)C(=O)CCO1 | 0.0 |
| C[C@H]1OCC[C@]12SC2=O | 15.4 |
| CC1OCCC(=O)C1=S | 15.5 |
| C/C=C(/S)C(=O)CC=O | 15.9 |
| C=CC(=O)C(=S)C(C)O | 21.7 |
| C=CC(=S)C(=O)CCO | 22.3 |
| C=COCCC(O)=C=S | 50.1 |

| isomer | energy |
|---|---|
| O=C1C[SiH2]C2=C(F)NCNC12 | 0.0 |
| OC1=C[SiH2]C2=C(F)NCNC12 | 4.9 |
| OC1=C[SiH2][C@H]2C(F)=NCN[C@H]12 | 8.2 |
| C=N[C@H]1C(O)=C[SiH2][C@@H]1C(=N)F | 10.3 |
| O=C=C[SiH2]C1=C(F)NCNC1 | 11.9 |
| C=NC1C(O)=C[SiH2]/C1=C(/N)F | 16.5 |
| OC1=C[SiH2]C2=C(F)[N-]C[NH2+]C12 | 33.3 |
| O[C@]12C[SiH2]C3=C(F)NCN1[C@@H]32 | 36.9 |

| isomer | energy |
|---|---|
| NC1CCOCSC1=O | 0.0 |
| C=CC(N)C(=O)SCO | 6.7 |
| C=CC(N)C(=S)OCO | 15.9 |
| C=C/C(N)=C(\O)SCO | 19.2 |
| C=C[C@H](N)[C@@]1(O)OCS1 | 23.3 |
| C=C[C@H]1N[C@]1(O)SCO | 34.1 |

| isomer | energy |
|---|---|
| C=C1C=C(C)C1(N)[SiH2]N | 0.0 |
| C=C1C[C@]2(C)N[C@]12[SiH2]N | 9.8 |
| C=C1CC(C)(N)/C1=[SiH]/N | 14.0 |
| C[C@@]12C[C@@]3(C)N1[C@]23[SiH2]N | 18.4 |

| isomer | energy |
|---|---|
| CC1=CSC(C)C1=O | 0.0 |
| CCC(=O)C(C)=C=S | 21.4 |
| C/C(C=S)=C1\OC1C | 48.6 |

| isomer | energy |
|---|---|
| C=C[Si@](C)(F)[C@H](C)N(C)C | 0.0 |
| C[C@@H](F)[Si@@]1(C)[C@H](C)CN1C | 25.8 |
| C=C[Si@](C)([C@@H](C)F)N(C)C | 28.2 |

| isomer | energy |
|---|---|
| C=C1SC[C@H](CCC)[C@@H]1C | 0.0 |
| C=C(CCC)C(C)C(C)=S | 14.9 |
| CCC[C@]1(C)CC(=S)[C@H]1C | 15.2 |
| C=C(CCC)/C(C)=C(\C)S | 16.4 |
| C=C(S)C(C)/C(C)=C/CC | 17.1 |
| C=C(S)C(C)C(=C)CCC | 18.4 |

| isomer | energy |
|---|---|
| N=C1CCSC1 | 0.0 |
| CSCCC#N | 0.9 |
| NC1=CCSC1 | 1.0 |
| CCSCC#N | 2.1 |
| C=CC(=N)CS | 16.2 |
| C=C(N)CC=S | 18.0 |
| C1C[C@H]2N[C@H]2S1 | 19.3 |

| isomer | energy |
|---|---|
| COB/C(=C/O)CN | 0.0 |
| COBC(C=O)CN | 2.0 |
| COBC1(CO)CN1 | 23.7 |